Calculated relative energies of isomers, kJ/mol (gas phase, no zero-point energy; best shapes found; ±2 kJ/mol)

O=CC(Cl)C/C=C/S  0
O=CC(Cl)C/C=C\S  2
C[C@H]1S[C@@H]1O/C=C\Cl  58
C=CC(S)O/C=C\Cl  80

CC/C(C=O)=C/N  0
CC/C(C=N)=C\O  44
CCC(C=N)C=O  44
CC[C@H]1C=N[C@@H]1O  108

O=C(Br)[C@H]1CC[C@H](Cl)C1=O  0
O=C(Br)C1(O)C=C(Cl)CC1  33
O=C(Br)[C@]12CC[C@H](Cl)[C@H]1O2  77

C/N=C/CC(O)O  0
CN/C=C/C(O)O  26
CNC[C@H]1O[C@@H]1O  108